Easiest reactions found, calculated (gas phase, no zero-point energy; reactants and products apart; closed-shell steps only; from a machine-learned potential)

Start: C=C(C)OC1=NCCPC1O
- CC1(C)OC2=NCCPC2O1: ΔE = -0.87 ± 0.03 eV, barrier 2.07 ± 0.03 eV
- C=C=C.O=C1NCCPC1O: ΔE = +0.56 ± 0.03 eV, barrier 2.21 ± 0.03 eV
- C=C(C)O.O=CC1=NCCP1: ΔE = +0.31 ± 0.03 eV, barrier 2.35 ± 0.03 eV
- C=N[C@H](OC(=C)C)[C@H](O)P=C: ΔE = +1.09 ± 0.04 eV, barrier 3.36 ± 0.03 eV
- C=C(C)O/C=N/CCPC=O: ΔE = +0.46 ± 0.03 eV, barrier 3.97 ± 0.03 eV

* * *

Start: COS(C)(=O)=O.O
- COS(C)(=O)(O)O: ΔE = +1.65 ± 0.02 eV, barrier 1.91 ± 0.02 eV
- CO.CS(=O)(=O)O: ΔE = +0.19 ± 0.02 eV, barrier 2.74 ± 0.02 eV

* * *

Start: OC/C=C\B(O)O
- C=CCOB(O)O: ΔE = -0.93 ± 0.02 eV, barrier 2.23 ± 0.02 eV
- OB(O)CC1CO1: ΔE = +0.56 ± 0.02 eV, barrier 3.08 ± 0.02 eV
- O[B-](O)=CCC=[OH+]: ΔE = +2.67 ± 0.09 eV, barrier 3.12 ± 0.02 eV
- O/C=C/CB(O)O: ΔE = -0.02 ± 0.02 eV, barrier 3.14 ± 0.02 eV
- OB(O)[C@H]1C[C@H]1O: ΔE = +0.18 ± 0.02 eV, barrier 3.35 ± 0.09 eV
- C=C=CB(O)O.O: ΔE = +0.84 ± 0.02 eV, barrier 3.60 ± 0.02 eV

* * *

Start: CS(=O)(=O)NCC(=O)O
- CS1(=O)(O)NCC(=O)O1: ΔE = +1.67 ± 0.03 eV, barrier 1.94 ± 0.03 eV
- CS1(=O)=NCC(O)(O)O1: ΔE = +1.58 ± 0.03 eV, barrier 1.95 ± 0.03 eV
- CS(=O)(O)=NCC(=O)O: ΔE = +0.88 ± 0.03 eV, barrier 1.95 ± 0.03 eV
- CS(=O)(=O)N1CC1(O)O: ΔE = +1.60 ± 0.03 eV, barrier 2.35 ± 0.03 eV
- CS(=O)(=O)NC=C(O)O: ΔE = +0.82 ± 0.03 eV, barrier 2.52 ± 0.03 eV
- C=S1(=O)NCC(O)(O)O1: ΔE = +2.33 ± 0.03 eV, barrier 2.66 ± 0.03 eV
- C=S(=O)(O)NCC(=O)O: ΔE = +2.05 ± 0.03 eV, barrier 2.93 ± 0.03 eV

* * *

Start: C#CC(=N)SBr.CO[C@H]1S[C@@H]1N
- CO[C@H]1S[C@@]1(N)C=C=C(N)SBr: ΔE = -0.96 ± 0.04 eV, barrier 2.44 ± 0.04 eV
- NC(=C=CCO[C@H]1S[C@@H]1N)SBr: ΔE = -0.93 ± 0.04 eV, barrier 2.85 ± 0.04 eV

* * *

Start: C#COC(C)(CC)CSC
- C=C=O.CC/C(C)=C/SC: ΔE = -0.68 ± 0.03 eV, barrier 1.31 ± 0.03 eV
- C/C=C(\C)CSC.C=C=O: ΔE = -0.61 ± 0.03 eV, barrier 1.33 ± 0.03 eV
- C=C(CC)CSC.C=C=O: ΔE = -0.63 ± 0.03 eV, barrier 1.38 ± 0.03 eV
- C#CO.CC/C(C)=C/SC: ΔE = +0.78 ± 0.03 eV, barrier 2.20 ± 0.03 eV
- C=C1CCC(C)(CSC)O1: ΔE = -1.87 ± 0.03 eV, barrier 3.26 ± 0.03 eV

* * *

Start: O=C(O)CCF.S[C-]1C2O[S+]12
- OC(O)(CCF)C1OSC1=S: ΔE = -0.44 ± 0.03 eV, barrier 1.04 ± 0.03 eV
- O=C(CCF)OC1(S)COS1: ΔE = -0.45 ± 0.03 eV, barrier 1.58 ± 0.03 eV
- O/C(=C/CF)OC1(S)COS1: ΔE = +0.79 ± 0.03 eV, barrier 2.11 ± 0.03 eV

* * *

Start: COCC(C)PN
- C=CC.COPN: ΔE = +0.15 ± 0.02 eV, barrier 2.68 ± 0.02 eV
- C/C=P\N.COC: ΔE = +0.91 ± 0.02 eV, barrier 3.57 ± 0.09 eV
- CCCOC.N=P: ΔE = +1.41 ± 0.02 eV, barrier 3.87 ± 0.02 eV
- C.COC/C=P/N: ΔE = +0.72 ± 0.02 eV, barrier 3.95 ± 0.09 eV
- CNPC(C)CO: ΔE = -0.10 ± 0.02 eV, barrier 4.04 ± 0.02 eV